Isomers by computed energy, kcal/mol (gas phase, electronic energies; best shapes found; ±0.4 kcal/mol)

| isomer | energy |
|---|---|
| O=C1PC=C1S | 0.0 |
| OC1=PCC1=S | 0.2 |
| O=C1PCC1=S | 2.6 |
| O=C1P2CC12S | 5.2 |